Easiest reactions found, calculated (gas phase, no zero-point energy; products apart, ions in contact; closed-shell steps only)

# C=C1C=C[SiH](N)/C1=C(\C)[SiH3]
* CC(=[SiH2])C1=C(C)C=C[SiH]1N, activation energy 135 ± 3 kJ/mol; energy change 73 ± 3 kJ/mol  ([1,5] hydrogen shift)
* CC1=C2C(=CC[SiH]2N)C[SiH2]1, activation energy 314 ± 3 kJ/mol; energy change -111 ± 3 kJ/mol
* C=CC(=C)/C([SiH]=N)=C(/C)[SiH3], activation energy 350 ± 9 kJ/mol; energy change 185 ± 3 kJ/mol
* C=C1C[C@H]2N[Si@H]2/C1=C(\C)[SiH3], activation energy 385 ± 3 kJ/mol; energy change 149 ± 3 kJ/mol

* * *

# C=C1O[C@H](C)CO[C@@]1(O)OC
* C=C(OC(C)CO)C(=O)OC, activation energy 162 ± 2 kJ/mol; energy change -20 ± 2 kJ/mol
* C=C1OC(C)COC1=O.CO, activation energy 166 ± 2 kJ/mol; energy change 12 ± 2 kJ/mol  (loss of methanol)
* C=O.CC1=C(O)OCC(C)O1, activation energy 226 ± 2 kJ/mol; energy change 71 ± 2 kJ/mol  (loss of formaldehyde)
* C/C=C\OC(O)(OC)C(C)=O, activation energy 252 ± 2 kJ/mol; energy change -15 ± 2 kJ/mol
* CO/C(O)=C(/C)OC(C)C=O, activation energy 274 ± 2 kJ/mol; energy change 63 ± 2 kJ/mol

* * *

# C=C(C)/C=C/[N+](C)(C)[C-](Cl)Cl
* CC1=CC([N+](C)(C)[C-](Cl)Cl)C1, activation energy 183 ± 3 kJ/mol; energy change 25 ± 3 kJ/mol  (ring closure (ring of 4))

* * *

# C[C@H](Br)[C@H](C)C(=O)F
* Br.C/C=C(\C)C(=O)F, activation energy 222 ± 2 kJ/mol; energy change 70 ± 2 kJ/mol  (loss of hydrogen bromide)

* * *

# CC(F)[Si]1(O)NN1
* C[C@H]1NN[Si@@]1(O)F, activation energy 110 ± 2 kJ/mol; energy change -222 ± 2 kJ/mol
* C[C@H](F)[Si@]1([O-])N[NH2+]1, activation energy 175 ± 2 kJ/mol; energy change 27 ± 2 kJ/mol  ([1,3] hydrogen shift)
* C=C[Si]1([O-])N[NH2+]1.F, activation energy 234 ± 2 kJ/mol; energy change 70 ± 2 kJ/mol  (loss of hydrogen fluoride)

* * *

# C=C=C(Cl)/C(N)=C\C
* C=C/C(N)=C(/Cl)C=C, activation energy 111 ± 2 kJ/mol; energy change -87 ± 2 kJ/mol  ([1,5] hydrogen shift)
* C=C1C(Cl)=C(N)C1C, activation energy 126 ± 2 kJ/mol; energy change -62 ± 2 kJ/mol  (ring closure (ring of 4))
* C#C/C(Cl)=C(/N)CC, activation energy 192 ± 3 kJ/mol; energy change -27 ± 2 kJ/mol  ([1,5] hydrogen shift)
* C=C=C=C(N)C=C.Cl, activation energy 211 ± 2 kJ/mol; energy change 82 ± 2 kJ/mol  (loss of hydrogen chloride)

* * *

# C=COC(S)/C(F)=N/O
* CC=O.O/N=C(\F)C=S, activation energy 137 ± 3 kJ/mol; energy change 1 ± 3 kJ/mol  (loss of acetaldehyde)
* O=CCN(O)/C(F)=C/S, activation energy 161 ± 3 kJ/mol; energy change -4 ± 3 kJ/mol  ([3,3] sigmatropic shift)
* O=CCN(O)/C(F)=C\S, activation energy 170 ± 3 kJ/mol; energy change -1 ± 3 kJ/mol  ([3,3] sigmatropic shift)
* C=CO.O/N=C(\F)C=S, activation energy 177 ± 3 kJ/mol; energy change 39 ± 3 kJ/mol
* C=C=O.ON/C(F)=C/S, activation energy 249 ± 3 kJ/mol; energy change 63 ± 3 kJ/mol  (loss of ketene)
* C=CO/C(S)=C(\F)NO, activation energy 277 ± 3 kJ/mol; energy change 53 ± 3 kJ/mol  ([1,3] hydrogen shift)
* C=COC=[SH+].N#CF.[OH-], activation energy 382 ± 9 kJ/mol; energy change 375 ± 9 kJ/mol

* * *

# [N-]=[N+]=CC/C=C\CF
* FC[C@H]1N=N[C@H]2C[C@@H]12, activation energy 110 ± 2 kJ/mol; energy change -36 ± 2 kJ/mol
* FC[C@H]1[C@H]2CC=NN12, activation energy 113 ± 3 kJ/mol; energy change -12 ± 2 kJ/mol
* FC/C=C1\CC=NN1, activation energy 218 ± 2 kJ/mol; energy change -94 ± 2 kJ/mol
* N=N/C=C\C=C/CF, activation energy 231 ± 2 kJ/mol; energy change -5 ± 2 kJ/mol  ([1,4] hydrogen shift)

* * *

# C=C=C(/C=C\N)C(C)=C=NC
* C=C/C(=C\C=N)C(C)=C=NC, activation energy 88 ± 3 kJ/mol; energy change -53 ± 3 kJ/mol  ([1,5] hydrogen shift)
* C/N=C1\C=CC(/C=C\N)=C1C, activation energy 304 ± 3 kJ/mol; energy change -170 ± 3 kJ/mol

* * *

# C=C/C(CCl)=C(\C)[SiH3]
* C=C([SiH3])/C(=C\C)CCl, activation energy 156 ± 2 kJ/mol; energy change -3 ± 2 kJ/mol  ([1,5] hydrogen shift)

* * *

# C=C(O)C(N)(O)CN(C)C
* C=C(O)C(=O)CN(C)C.N, activation energy 180 ± 3 kJ/mol; energy change 23 ± 3 kJ/mol  (loss of ammonia)
* C=C(O)C(=N)CN(C)C.O, activation energy 231 ± 3 kJ/mol; energy change 22 ± 3 kJ/mol  (loss of water)
* C=C(O)C(N)=O.CN(C)C, activation energy 317 ± 3 kJ/mol; energy change -15 ± 3 kJ/mol
* CN1C[C@](C)(O)[C@@](N)(O)C1, activation energy 386 ± 3 kJ/mol; energy change -81 ± 3 kJ/mol
* C=C=O.CN(C)CC(N)O, activation energy 416 ± 3 kJ/mol; energy change 69 ± 3 kJ/mol  (loss of ketene)

* * *

# CCC(C)(CS)CS
* C=S.CCC(C)CS, activation energy 325 ± 2 kJ/mol; energy change 122 ± 2 kJ/mol
* CC/C(C)=C\S.CS, activation energy 332 ± 2 kJ/mol; energy change 91 ± 2 kJ/mol  (loss of methanethiol)
* C[C@H]1C[C@@]1(C)CS.S, activation energy 389 ± 9 kJ/mol; energy change 109 ± 2 kJ/mol  (loss of hydrogen sulfide)
* CC1(CS)CCSC1.[H][H], activation energy 414 ± 9 kJ/mol; energy change 72 ± 2 kJ/mol  (loss of hydrogen)
* C/C=C(/C)CS.CS, activation energy 448 ± 2 kJ/mol; energy change 95 ± 2 kJ/mol  (loss of methanethiol)
* C=C(CS)CS.CC, activation energy 478 ± 2 kJ/mol; energy change 93 ± 2 kJ/mol  (loss of ethane)